Computed reactions and their energies (gas phase, electronic energies; products apart; closed-shell steps only; ±3 kJ/mol)

From CC(=N)[C@@H]1[C@H](C)[C@H]1C[SiH3]
* C=C(N)[C@@H]1[C@H](C)[C@H]1C[SiH3], reaction energy 17 kJ/mol  ([1,3] hydrogen shift)
* CC1=N[C@@H]1[C@H](C)CC[SiH3], reaction energy 67 kJ/mol
* CC/C(=C/C[SiH3])C(C)=N, reaction energy -25 kJ/mol
* C=CC(CC[SiH3])C(C)=N, reaction energy -11 kJ/mol
* CC#N.C[C@H]1C[C@@H]1C[SiH3], reaction energy 29 kJ/mol

* * *

From C=CC1OC(=O)/C1=C\O
* C=CC1OC(O)=C1C=O, reaction energy 60 kJ/mol  ([1,5] hydrogen shift)
* C=C/C=C(/C=O)C(=O)O, reaction energy -93 kJ/mol
* C/C=C/OC(=O)C#CO, reaction energy 112 kJ/mol
* C[C@@H]1[C@H]2OC(=O)[C@@]12C=O, reaction energy 30 kJ/mol